Isomers by computed energy, kcal/mol (gas phase, no zero-point energy; best shapes found; ±0.6 kcal/mol)

CC(C)C(=O)CCF  0.0
CC(C)CC(=O)CF  2.3
CC(C)[C@@H]1O[C@@H]1CF  26.3

OB(O)C1C=CCC1  0.0
CCC1C=CB(O)O1  0.6
OB1C=CCCCO1  4.3
C=C/C=C\CB(O)O  11.1
OB(O)/C=C\C1CC1  19.9
OB1OC1CC1CC1  51.8